Loss of formic acid, calculated barrier and reaction energy (electronic energies, gas phase; products apart; closed-shell steps only; machine-learned potential)

(barrier, reaction energy; kcal/mol)
- C[C@@H](O)C(=N)[C@H](N)OC=O → CC(O)C(=N)C=N.O=CO: 27.1 ± 0.7, +14.3 ± 0.7
- C=C(C)OC(O)ON → C=C(C)ON.O=CO: 65.2 ± 0.6, +1.5 ± 0.6
- C=C(C#CC)OCO → C=C=C=CC.O=CO: 50.1 ± 0.3, +0.8 ± 0.3
- CNNC(C)(C)C(O)O → CNNC(C)C.O=CO: 83.8 ± 0.6, +5.2 ± 0.6
- N=C(Cc1ccc(Cl)cc1)C(=O)O → N#CCc1ccc(Cl)cc1.O=CO: 101.0 ± 0.9, +10.1 ± 0.9
- CC/C(OC=O)=C(/N)C(C)C → CC=C=C(N)C(C)C.O=CO: 58.6 ± 0.8, +27.3 ± 0.8
- CCSCC(C)(OC)OCO → CCSCC(C)OC.O=CO: 68.6 ± 0.8, -3.6 ± 0.8